Lowest calculated barriers found (gas phase, electronic energies; products apart; ±0.6 kcal/mol)

reactant: NC/C(O)=C(\F)CN
product: C=C(F)C(=O)CN.N
barrier: 34 kcal/mol
reaction energy: 5 kcal/mol

reactant: NC/C(O)=C(\F)CN
product: C=C(F)/C(O)=C/N.N
barrier: 68 kcal/mol
reaction energy: 8 kcal/mol

reactant: NC/C(O)=C(\F)CN
product: NC[C@]1(O)[C@@H](F)[C@H]1N
barrier: 76 kcal/mol
reaction energy: 14 kcal/mol

reactant: NC/C(O)=C(\F)CN
product: C=N.NC/C(O)=C\F
barrier: 91 kcal/mol
reaction energy: 27 kcal/mol

reactant: NC/C(O)=C(\F)CN
product: NC=C=C(F)CN.O
barrier: 94 kcal/mol
reaction energy: 27 kcal/mol

reactant: NC/C(O)=C(\F)CN
product: CN.NCC(F)=C=O
barrier: 100 kcal/mol
reaction energy: 35 kcal/mol

reactant: O=C(NS)NCc1ccccc1
product: O/C(=N/S)NCc1ccccc1
barrier: 43 kcal/mol
reaction energy: 15 kcal/mol

reactant: O=C(NS)NCc1ccccc1
product: [O-]/C(=N\S)[NH2+]Cc1ccccc1
barrier: 50 kcal/mol
reaction energy: 29 kcal/mol

reactant: O=C(NS)NCc1ccccc1
product: NS.O=C=NCc1ccccc1
barrier: 53 kcal/mol
reaction energy: 26 kcal/mol

reactant: O=C(NS)NCc1ccccc1
product: SNC1=NC[C@H]2C=CC=C[C@@H]2O1
barrier: 94 kcal/mol
reaction energy: 43 kcal/mol

reactant: O=C(NS)NCc1ccccc1
product: O=C(NS)N1CC12C=CCC=C2
barrier: 95 kcal/mol
reaction energy: 48 kcal/mol